Lowest calculated barriers found (electronic energies, gas phase; products apart; closed-shell steps only; machine-learned potential)

reaction, reaction energy, barrier (kcal/mol)
N=CC(O)(F)P -> F.N=CC(=O)P | 8 ± 1 | 46 ± 1
N=CC(O)(F)P -> F.N=CC(O)=P | 6 ± 1 | 54 ± 1
N=CC(O)(F)P -> N=CC(F)=P.O | 17 ± 1 | 61 ± 1
CN/C(CO)=C(/Br)C(=O)C=N -> C/N=C(CO)/C(Br)=C(\O)C=N | 10 ± 1 | 14 ± 1
CO/C=C(\N)C#CO -> COCC(N)=C=C=O | -29 ± 1 | 49 ± 1
O=C/N=C(\O)C=S -> O=C(C=S)/N=C\O | -1 ± 1 | 3 ± 1
O=C/N=C(\O)C=S -> O=CN1SC=C1O | 20 ± 1 | 43 ± 2
CCC(C)(CC)N(C)NC -> C=N.CCC(C)(CC)NC | -3 ± 1 | 66 ± 1
C#CC(O)N(C)C#N -> CN=C=NC=C=CO | 5 ± 1 | 38 ± 1
C#CC(O)N(C)C#N -> C#CC=O.CN=C=N | 18 ± 1 | 40 ± 1
C#CC(O)N(C)C#N -> C#CC=O.CNC#N | 14 ± 1 | 50 ± 1
C#CC(O)N(C)C#N -> C=C=CO.C=NC#N | 20 ± 1 | 51 ± 1
C#CC(O)N(C)C#N -> C#C.CN(C#N)C=O | 2 ± 1 | 67 ± 1